Calculated reactions (gas phase, electronic energies; closed-shell steps only; machine-learned potential)

reaction, barrier (kcal/mol)
CC1CCC(ON)=NS1 >> C=C(N=S)ON.C=CC  72.8 ± 2.1
CC1CCC(ON)=NS1 >> C/C=C/CC(N=S)ON  92.6 ± 0.6
CC1CCC(ON)=NS1 >> C/C=C\CC(N=S)ON  96.5 ± 0.7
CC1CCC(ON)=NS1 >> CCC/C=C(\N=S)ON  102.2 ± 2.1